Computed reactions, easiest found (gas phase, electronic energies; products apart, ions in contact; closed-shell steps only; from a machine-learned potential)

BrC1CSCN1
- Br.C1=NCSC1: Ea = 19.1 ± 0.4 kcal/mol, ΔE 14.0 ± 0.5 kcal/mol  (loss of hydrogen bromide)
- Br.C1=CSCN1: Ea = 27.9 ± 0.4 kcal/mol, ΔE 22.1 ± 0.4 kcal/mol  (loss of hydrogen bromide)
- Br.C1=NCCS1: Ea = 49.0 ± 0.4 kcal/mol, ΔE 10.6 ± 0.5 kcal/mol  (loss of hydrogen bromide)
- C=NC(Br)CS: Ea = 55.2 ± 0.4 kcal/mol, ΔE 14.4 ± 0.4 kcal/mol
- NCS/C=C/Br: Ea = 78.6 ± 0.4 kcal/mol, ΔE 18.9 ± 0.4 kcal/mol

* * *

COC(C)([O-])CN
- [CH2-]C(O)(CN)OC: Ea = 46.2 ± 0.5 kcal/mol, ΔE 34.0 ± 0.5 kcal/mol  ([1,3] hydrogen shift)
- COC(C)(O)[CH-]N: Ea = 51.1 ± 0.5 kcal/mol, ΔE 39.7 ± 0.5 kcal/mol  ([1,3] hydrogen shift)

* * *

C=C(N)/N=C(\C)C(=C=O)NO
- CC(/N=C1/CN1)C(=C=O)NO: Ea = 79.4 ± 2.1 kcal/mol, ΔE 32.7 ± 0.8 kcal/mol

* * *

COC([O-])(CO)CSC
- CO.CSCC(=O)C[O-]: Ea = 10.1 ± 0.7 kcal/mol, ΔE 4.6 ± 0.6 kcal/mol  (loss of methanol)
- COC1(CO)CO1.C[S-]: Ea = 36.4 ± 0.6 kcal/mol, ΔE 29.7 ± 0.6 kcal/mol
- COC(O)([CH-]SC)CO: Ea = 46.0 ± 0.6 kcal/mol, ΔE 22.5 ± 0.6 kcal/mol  ([1,3] hydrogen shift)
- COC(O)([CH-]O)CSC: Ea = 59.0 ± 0.6 kcal/mol, ΔE 46.8 ± 0.6 kcal/mol  ([1,3] hydrogen shift)
- COC(CO)(C[S-])OC: Ea = 61.1 ± 0.6 kcal/mol, ΔE 5.6 ± 0.6 kcal/mol  ([1,4] shift of a group)